Calculated relative energies of isomers, kJ/mol (gas phase, electronic energies; best shapes found; ±2 kJ/mol)

CC1(C)C(=N)COC1Cl < COC(Cl)C(C)(C)C#N < CO[C@H](Cl)[C@@]1(C)CC1=N
0, 8, 164

CBO/C(Cl)=N/C < C[BH-](Cl)C1=[N+](C)O1 < CBC1(Cl)ON1C
0, 320, 337